Lowest calculated barriers found (gas phase, no zero-point energy; products apart; ±0.7 kcal/mol)

Start: C=CC(O)OC(=C)NCS

| product | barrier (kcal/mol) | reaction energy (kcal/mol) | kind |
|---|---|---|---|
| O=C(CC/C=C/O)NCS | 21.7 | -32.3 | [3,3] sigmatropic shift |
| C=CC=O.CC(=O)NCS | 21.9 | -19.3 |  |
| C=C(O)NCS.C=CC=O | 41.3 | 6.2 |  |
| C[C@@H]1C/C(=N\CS)O[C@H]1O | 49.1 | -30.9 |  |
| C=C=CO.CC(=O)NCS | 49.4 | 5.4 |  |
| C[C@@H]1C/C(=N\CS)O[C@@H]1O | 50.0 | -32.7 |  |


Start: C=NCC#COC(=S)CO

| product | barrier (kcal/mol) | reaction energy (kcal/mol) | kind |
|---|---|---|---|
| C#N.C=C=COC(=S)CO | 36.6 | -11.0 | loss of hydrogen cyanide |
| C=NCC=C=O.OC=C=S | 51.5 | 1.4 |  |
| C=NC/C=C1/OCC(=S)O1 | 52.8 | -41.7 |  |